Calculated relative energies of isomers, kcal/mol (gas phase, no zero-point energy; best shapes found; ±0.6 kcal/mol)

| isomer | energy |
|---|---|
| C=C(/C=C\CBr)C(N)=O | 0.0 |
| NC(=O)[C@@H]1C[C@H]1/C=C\Br | 6.1 |
| N/C(O)=C/C=C/C=C\Br | 15.4 |
| N=C(O)[C@@H]1C[C@H]1/C=C\Br | 18.7 |
| C[C@@H](/C=C\Br)[C@@H]1OC1=N | 40.0 |
| N/C(O)=C1\CC1/C=C\Br | 40.1 |

| isomer | energy |
|---|---|
| CC(=O)O/C=C1/C=CC=[O+]1 | 0.0 |
| C=C(O)O/C=C1/C=CC=[O+]1 | 21.2 |
| CC(=O)/[O+]=C/C=C=CC=O | 41.2 |

| isomer | energy |
|---|---|
| C[C@@H]1S[C@H](Cl)NC[C@@H]1O | 0.0 |
| C[C@H]1COCN[C@@H](Cl)S1 | 12.8 |
| C=N[C@@H](Cl)S[C@@H](C)CO | 22.1 |

| isomer | energy |
|---|---|
| C/C([SiH3])=C(/C)C(N)O | 0.0 |
| C[C@@H]([SiH3])[C@]1(C)O[C@@H]1N | 7.3 |
| C[C@@H]([SiH3])[C@]1(C)N[C@H]1O | 10.6 |

| isomer | energy |
|---|---|
| C=C1C[C@@]2(NN)CC[C@@H]1C2 | 0.0 |
| C=C(C)C1C=C(NN)CC1 | 5.5 |
| C=C(C)/C=C\C(=C/C)NN | 21.6 |

| isomer | energy |
|---|---|
| CNC(=S)C(C)C | 0.0 |
| CSC(=N)C(C)C | 6.3 |
| C/N=C(/S)C(C)C | 15.3 |
| CNC(S)=C(C)C | 20.5 |
| C[NH2+]C([S-])=C(C)C | 35.4 |

| isomer | energy |
|---|---|
| CC(=C/CF)/C=C/C(C)C | 0.0 |
| C=C(/C=C/C(C)C)CCF | 0.2 |
| CC(C)C/C=C\C=C/CF | 3.4 |
| C=CCC(F)/C=C/C(C)C | 3.4 |
| C=C(CF)C/C=C/C(C)C | 4.6 |
| CC(C)C/C=C/C/C=C/F | 5.8 |
| CC(C)C/C=C\C/C=C\F | 5.8 |
| CC(C)/C=C/[C@@H]1C[C@@H]1CF | 9.8 |

| isomer | energy |
|---|---|
| C=C(/C=C/C)C(S)N=O | 0.0 |
| C=C=CC(C)O/N=C\S | 2.3 |
| C=C(/C=C\C)C(S)N=O | 3.0 |

| isomer | energy |
|---|---|
| C/C=C\C/C=C\F | 0.0 |
| C=CCC/C=C/F | 1.4 |
| C=C[C@@H]1C[C@@H]1CF | 6.0 |
| C[C@@H]1[C@H](F)[C@H]2C[C@@H]12 | 9.3 |
| C=C=CCCCF | 10.8 |

| isomer | energy |
|---|---|
| C=CC(=C)OC(=C=O)C(=O)Br | 0.0 |
| O=C=C(OC1=CCC1)C(=O)Br | 8.9 |
| O=C(Br)[C@@]12O[C@@]13CC[C@H]3C2=O | 25.1 |
| O=C=C1OC2=CC[C@@H]2[C@@]1(O)Br | 31.9 |